Computed reactant, transition state and product (gas phase, electronic energies; ±0.7 kcal/mol)

CC#CCC(C)COC → CC#CC(CC)COC

Reactant (Å):
C 2.2 3.2 1.2
C 1.1 2.5 0.4
C 0.3 1.9 -0.2
C -0.7 1.2 -1.0
C -0.4 -0.3 -1.1
C -1.5 -1.0 -2.0
C -0.4 -1.0 0.3
O -0.0 -2.3 0.2
C 0.1 -2.9 1.4
H 3.0 3.5 0.5
H 2.5 2.6 2.0
H 1.8 4.2 1.5
H -0.8 1.6 -2.0
H -1.7 1.3 -0.5
H 0.6 -0.4 -1.5
H -1.3 -2.1 -2.1
H -2.5 -0.9 -1.6
H -1.4 -0.6 -3.0
H 0.3 -0.4 0.9
H -1.4 -0.9 0.8
H 0.4 -4.0 1.3
H -0.9 -2.9 2.0
H 0.8 -2.4 2.0

Transition state (Å), 129.9 kcal/mol above it:
C 2.5 2.8 1.5
C 1.4 2.4 0.7
C 0.4 2.2 -0.0
C -1.3 0.8 -1.4
C -0.4 -0.1 -1.0
C -1.8 -0.8 -2.1
C -0.5 -0.8 0.3
O -0.1 -2.1 0.1
C 0.1 -2.8 1.4
H 3.4 3.0 0.9
H 2.8 2.1 2.2
H 2.3 3.8 2.0
H -1.1 1.5 -2.3
H -2.1 1.1 -0.8
H 0.5 -0.2 -1.6
H -1.2 -1.7 -1.9
H -2.8 -0.9 -1.8
H -1.7 -0.6 -3.2
H 0.2 -0.2 0.9
H -1.5 -0.7 0.7
H 0.4 -3.8 1.1
H -0.8 -2.8 1.9
H 0.9 -2.3 1.9

Product (Å), at 2.4 kcal/mol:
C 2.0 3.5 1.0
C 1.4 2.3 0.5
C 0.9 1.3 0.0
C -1.1 0.6 -1.1
C 0.2 0.2 -0.5
C -1.9 -0.6 -1.7
C 0.1 -0.9 0.5
O 0.0 -2.2 -0.1
C -0.1 -3.2 0.9
H 2.8 3.9 0.3
H 2.5 3.3 2.0
H 1.3 4.3 1.2
H -1.0 1.3 -1.9
H -1.7 1.0 -0.3
H 0.8 -0.3 -1.3
H -2.2 -1.3 -1.0
H -2.8 -0.2 -2.2
H -1.3 -1.1 -2.5
H 1.1 -0.9 1.2
H -0.7 -0.7 1.2
H -0.1 -4.1 0.4
H -1.0 -3.1 1.5
H 0.7 -3.2 1.6

Changing bonds at start, saddle and product (Å; atoms numbered as listed): C3–C4 1.46, 2.57, 2.45; C5–C6 1.52, 1.93, 2.57; C3–C5 2.51, 2.58, 1.47; C4–C6 2.50, 1.85, 1.52


CC=C=C(F)C(C)(C)CC → C=CC#CC(C)(C)CC.F (loss of hydrogen fluoride)

Reactant (Å):
C 0.9 0.7 -3.4
C 0.1 -0.4 -2.7
C 0.3 -0.7 -1.5
C 0.3 -1.0 -0.2
F 1.3 -1.9 0.2
C -0.5 -0.5 0.9
C -1.2 -1.6 1.6
C -1.5 0.5 0.4
C 0.5 0.2 2.0
C 1.3 1.4 1.4
H 1.5 1.3 -2.6
H 1.6 0.4 -4.1
H 0.2 1.5 -3.8
H -0.5 -1.0 -3.4
H -1.9 -2.2 0.9
H -1.8 -1.3 2.5
H -0.5 -2.4 2.0
H -1.1 1.3 -0.1
H -2.1 0.9 1.3
H -2.2 0.0 -0.2
H -0.2 0.5 2.8
H 1.1 -0.6 2.4
H 1.9 1.8 2.2
H 1.9 1.1 0.6
H 0.6 2.2 1.1

Transition state (Å), 66.0 kcal/mol above it:
C 1.9 -0.3 -2.7
C 0.6 -0.8 -2.8
C -0.4 -0.4 -1.9
C -0.3 -0.3 -0.6
F 1.6 -1.1 -0.2
C -0.8 -0.2 0.8
C -0.9 -1.6 1.4
C -2.1 0.5 0.6
C 0.2 0.7 1.6
C 0.6 2.0 1.0
H 2.0 -0.8 -1.5
H 2.6 -0.7 -3.4
H 2.0 0.7 -2.4
H 0.4 -1.6 -3.4
H -1.6 -2.2 0.9
H -1.3 -1.4 2.4
H 0.1 -2.1 1.4
H -2.1 1.5 0.2
H -2.5 0.6 1.7
H -2.8 -0.1 0.1
H -0.3 0.9 2.6
H 1.1 0.1 1.8
H 1.3 2.6 1.6
H 1.2 1.8 0.1
H -0.2 2.6 0.7

Product (Å), at 3.4 kcal/mol:
C 2.1 -0.2 -3.3
C 0.9 -0.8 -2.9
C 0.3 -0.6 -1.6
C -0.2 -0.4 -0.5
F 2.5 -1.5 0.4
C -0.8 -0.2 0.8
C -1.0 -1.5 1.5
C -2.2 0.5 0.5
C 0.1 0.7 1.6
C 0.4 2.1 1.1
H 1.8 -1.2 -0.1
H 2.5 -0.5 -4.3
H 2.6 0.4 -2.7
H 0.4 -1.5 -3.6
H -1.7 -2.2 0.9
H -1.6 -1.3 2.4
H -0.1 -2.0 1.7
H -2.1 1.4 -0.1
H -2.7 0.7 1.5
H -2.8 -0.2 -0.1
H -0.5 0.8 2.6
H 1.0 0.2 1.8
H 1.0 2.7 1.7
H 0.8 2.0 0.1
H -0.5 2.7 0.9

Changing bonds at start, saddle and product (Å; atoms numbered as listed): C1–H11 1.09, 1.23, 3.33; C4–F5 1.36, 2.03, 3.03; F5–H11 4.26, 1.45, 0.93


C=C=C(N=C)C(=C)C(C)CN → C=C=C(N=C)/C(C)=C/C.C=N

Reactant (Å):
C -0.4 2.3 2.1
C 0.2 1.7 1.1
C 0.8 1.2 0.1
N 2.1 1.7 -0.3
C 3.0 1.8 0.6
C 0.2 0.2 -0.8
C 0.8 -0.2 -1.9
C -1.1 -0.4 -0.3
C -1.9 -1.1 -1.5
C -0.8 -1.4 0.8
N -0.0 -2.6 0.5
H -0.4 1.9 3.1
H -1.0 3.1 2.0
H 2.8 1.6 1.6
H 3.9 2.3 0.3
H 1.8 0.2 -2.2
H 0.4 -0.9 -2.6
H -1.7 0.4 0.1
H -2.1 -0.4 -2.3
H -1.4 -2.0 -1.9
H -2.9 -1.4 -1.1
H -1.8 -1.8 1.2
H -0.4 -0.9 1.6
H 0.9 -2.3 0.1
H -0.5 -3.2 -0.2

Transition state (Å), 52.5 kcal/mol above it:
C -0.4 2.4 2.0
C 0.2 1.7 1.1
C 0.7 1.2 0.0
N 2.0 1.5 -0.4
C 2.9 1.7 0.4
C -0.0 0.2 -0.8
C 0.7 -0.7 -1.7
C -1.3 -0.3 -0.4
C -2.2 -1.0 -1.3
C -0.7 -1.7 0.8
N 0.3 -2.4 0.3
H -0.3 2.1 3.1
H -0.9 3.4 1.8
H 2.8 1.5 1.5
H 3.9 2.0 0.1
H 1.7 -0.4 -1.9
H 0.2 -1.1 -2.5
H -1.8 0.4 0.3
H -2.4 -0.4 -2.2
H -1.7 -1.9 -1.7
H -3.1 -1.3 -0.8
H -1.7 -2.2 0.8
H -0.5 -1.1 1.7
H 1.2 -2.2 0.7
H 0.7 -1.7 -0.9

Product (Å), at 19.7 kcal/mol:
C 0.1 1.5 2.5
C 0.5 1.2 1.3
C 0.9 1.0 0.0
N 2.2 1.4 -0.4
C 3.2 1.2 0.3
C 0.1 0.3 -1.0
C 0.8 -0.8 -1.8
C -1.2 0.6 -1.0
C -2.3 -0.1 -1.9
C -1.2 -2.1 1.5
N 0.0 -2.2 1.5
H 0.2 0.9 3.3
H -0.5 2.5 2.6
H 3.1 0.8 1.3
H 4.1 1.6 -0.0
H 1.7 -0.4 -2.2
H 0.1 -1.2 -2.6
H -1.6 1.4 -0.4
H -2.7 0.7 -2.6
H -1.9 -0.9 -2.5
H -3.1 -0.4 -1.3
H -1.8 -3.0 1.6
H -1.8 -1.2 1.4
H 0.5 -1.3 1.4
H 1.1 -1.6 -1.1

Bond lengths, start to saddle to product (Å; atoms in order): C8–C10 1.54, 1.96, 3.72; N11–H25 1.01, 1.45, 2.90; C7–H25 3.70, 1.27, 1.09